Computed reactions and their energies (gas phase, electronic energies; products apart; closed-shell steps only; machine-learned potential, ±0.6 kcal/mol)

reactant: COC1=C(C)C1
product: C=C1C=C1OC.[H][H]
reaction energy: 39 kcal/mol

reactant: COC1=C(C)C1
product: CC1(C)CC1=O
reaction energy: -32 kcal/mol

reactant: C[C@H]1[C@@H](F)CC[C@@H]1Br
product: Br.CC1=CCCC1F
reaction energy: 18 kcal/mol

reactant: C[C@H]1[C@@H](F)CC[C@@H]1Br
product: Br.C[C@@H]1C=CC[C@@H]1F
reaction energy: 21 kcal/mol

reactant: C[C@H]1[C@@H](F)CC[C@@H]1Br
product: C[C@@H]1C[C@@H](Br)C[C@@H]1F
reaction energy: 0 kcal/mol

reactant: C[C@H]1[C@@H](F)CC[C@@H]1Br
product: C[C@@H]1CC[C@H](F)[C@H]1Br
reaction energy: 1 kcal/mol

reactant: C[C@H]1[C@@H](F)CC[C@@H]1Br
product: C[C@H]1C[C@@H](F)C[C@@H]1Br
reaction energy: -1 kcal/mol

reactant: C[C@H]1[C@@H](F)CC[C@@H]1Br
product: C=C[C@H](C)[C@@H](Br)CF
reaction energy: 20 kcal/mol

reactant: CO/C(O)=C(/C#N)C(C)N
product: COC(=O)C(=C=N)C(C)N
reaction energy: 2 kcal/mol

reactant: CO/C(O)=C(/C#N)C(C)N
product: CC(N)C(=C=O)C#N.CO
reaction energy: 21 kcal/mol

reactant: CO/C(O)=C(/C#N)C(C)N
product: C[C@H](N)[C@](C)(C#N)C(=O)O
reaction energy: -28 kcal/mol

reactant: CO/C(O)=C(/C#N)C(C)N
product: CC=N.CO/C(O)=C/C#N
reaction energy: 19 kcal/mol

reactant: CO/C(O)=C(/C#N)C(C)N
product: C=C/C(C#N)=C(/O)OC.N
reaction energy: 20 kcal/mol